Loss of water: 6 computed examples (gas phase, no zero-point energy; products apart; closed-shell steps only; machine-learned potential)

(barrier, reaction energy; kcal/mol)
N#CC(O)(O)CCl → N#CC(=O)CCl.O: 46.9 ± 0.5, 12.1 ± 0.5
CC#CC(C)(O)O → C=C(O)C#CC.O: 68.4 ± 0.3, 15.6 ± 0.3
CCC1(O)NC(C)=C(C)P1O → CCc1nc(C)c(C)p1O.O: 54.3 ± 0.8, 13.2 ± 0.8
OC(O)CCF → O.O/C=C/CF: 71.0 ± 0.4, 20.1 ± 0.4
COCCC(O)O → COC/C=C\O.O: 67.4 ± 0.3, 19.0 ± 0.3
N#CCC(O)(O)CCO → N#CCC(=O)CCO.O: 42.6 ± 0.6, 11.8 ± 0.6